Easiest reactions found, calculated (electronic energies, gas phase; products apart; closed-shell steps only; machine-learned potential)

**CCOS(=O)(=O)OC**
  C=C.COS(=O)(=O)O   energy change 19.3 ± 0.6 kcal/mol; barrier 44.6 ± 0.6 kcal/mol
  CC[O+](C)S(=O)(=O)[O-]   energy change 12.6 ± 0.6 kcal/mol; barrier 61.5 ± 0.6 kcal/mol
  C=O.CC.O=S(=O)=O   energy change 38.1 ± 0.6 kcal/mol; barrier 74.3 ± 0.6 kcal/mol
  CCOS1(=O)(O)CO1   energy change 64.9 ± 0.8 kcal/mol; barrier 81.9 ± 0.6 kcal/mol
  COS1(=O)(O)OC1C   energy change 63.1 ± 0.7 kcal/mol; barrier 88.5 ± 0.6 kcal/mol

**CC(C)(CO)CC#CCN**
  CC1(C)CO/C(=C/CN)C1   energy change -25.2 ± 0.7 kcal/mol; barrier 60.2 ± 0.7 kcal/mol
  C#CCC(C)(C)CO.C=N   energy change 23.5 ± 0.7 kcal/mol; barrier 82.1 ± 0.7 kcal/mol
  C=O.CC(C)CC#CCN   energy change 20.4 ± 0.7 kcal/mol; barrier 93.8 ± 0.7 kcal/mol

**C=C(C)N(C)SN**
  CN=C(C)C.N=S   energy change 33.4 ± 0.5 kcal/mol; barrier 35.4 ± 0.5 kcal/mol
  C=C(C)NC.N=S   energy change 35.8 ± 0.5 kcal/mol; barrier 54.6 ± 0.5 kcal/mol
  C/C(CN)=[N+](\C)[S-]   energy change 1.3 ± 0.5 kcal/mol; barrier 60.0 ± 2.1 kcal/mol

**CCC(N)C(C)=C=C(N)O**
  CCC(N)C(C)=C=C=O.N   energy change 10.3 ± 0.7 kcal/mol; barrier 40.2 ± 0.7 kcal/mol
  CC[C@@H]1N[C@]1(C)/C=C(/N)O   energy change -15.5 ± 0.7 kcal/mol; barrier 46.9 ± 0.7 kcal/mol
  CC#CC(N)O.CCC=N   energy change 22.1 ± 0.7 kcal/mol; barrier 56.3 ± 0.7 kcal/mol
  C/C=C\C(C)=C=C(N)O.N   energy change 14.6 ± 0.7 kcal/mol; barrier 79.0 ± 0.7 kcal/mol
  CC#CC(=N)O.CCCN   energy change 11.5 ± 0.7 kcal/mol; barrier 79.4 ± 0.7 kcal/mol